Computed reactions and their energies (gas phase, electronic energies; relative to the pair in contact; products in contact; from a machine-learned potential, ±0.6 kcal/mol)

{"reactant": "CC#[O+].NC(=O)CF", "reactions_kcal_mol": [{"product": "CC(=O)F.[NH2+]=C1CO1", "reaction_energy": -3.0}]}